Isomers, calculated energies in kJ/mol (gas phase, electronic energies; best shapes found; ±3 kJ/mol)

isomer,energy
COC(C)([O-])CS(C)(=O)=O,0
COC(C)(CS(=O)[O-])OC,6
C=S(=O)([O-])CC(C)(O)OC,34
COC(C)(O)C=S(C)(=O)[O-],55
[CH2-]C(O)(CS(C)(=O)=O)OC,166